Isomers by computed energy, kcal/mol (gas phase, electronic energies; best shapes found; ±0.6 kcal/mol)

N=C1CCC(N)(F)C1  0
CCC(=N)CC(=N)F  12
N=C(F)CC1(N)CC1  26
N/C(F)=C/C1(N)CC1  36
C=C(F)NC1(N)CC1  38

C[C@@H](O)C[C@H]1S[C@@H]1F  0
C[C@@H](O)C[C@@H](F)C=S  1
C[C@@H](O)C[C@H](F)C=S  1
CC(O)C/C(S)=C/F  2
C[C@@H](O)/C=C/[C@@H](F)S  3
C[C@@H](O)/C=C\[C@@H](F)S  5

C[C@@H](O)[C@]1(Br)CC[C@H](O)S1  0
C[C@@H](O)[C@H](Br)CCC(O)=S  3
C[C@@H](O)[C@@H]1S[C@@H](O)C[C@@H]1Br  4
C[C@@H](O)[C@](S)(Br)CCC=O  13
C[C@@H](O)[C@](S)(Br)C/C=C\O  20

C/C(N)=C(/C)N=O  0
CC1=NOC1(C)N  0
CC(=N)C(C)N=O  11

FC(=C=C=NS)N=C=S  0
FC(=C=C1NS1)N=C=S  12
FC1=NC(=S)/C1=C1/NS1  14
N#CSC1(C#CF)NS1  29

CCC(Cl)C[O-]  0
CC[C-](Cl)CO  19
CCC(Cl)[CH-]O  35

C[C@@H]1C(=O)S[C@@H]1O  0
C[C@@H]1C(=O)O[C@H]1S  3
CC(=C=O)C(O)S  20

NC1=CNNC1Cl  0
N=C1CNNC1Cl  1
N#CCNNCCl  1
C=C(N)C(Cl)N=N  12
N[C@@]12CN1N[C@@H]2Cl  31
[NH-]C1=C(Cl)N[NH2+]C1  57
[NH-]C1=CN[NH2+]C1Cl  60

N#CC=C=CC(N)=O  0
N#CC#CCC(=N)O  11
N#CC#C/C=C(/N)O  12
N#CC=C=CC(=N)O  12
N=C=C=C=CC(N)=O  27
N#CC#C/C=C(/[NH3+])[O-]  35

C=C1CC=C(O)C1  0
C=C(C)CC=C=O  10
C[C@@]12CC(=O)[C@@H]1C2  13
C[C@@]12C=C(O)[C@@H]1C2  39